[1,4] hydrogen shift, calculated barrier and reaction energy (gas phase, electronic energies; closed-shell steps only)

barrier, reaction energy in kcal/mol
C/C=C(\CS)SF → CC/C(C[S-])=[S+]/F: 45.2 ± 0.5, 42.2 ± 2.1
N/C(Cl)=N\S → N=C(Cl)N=[SH2]: 35.9 ± 0.3, 32.9 ± 0.3
C/C=C(\CS)SF → CC/C(C[S-])=[S+]\F: 47.5 ± 0.5, 40.5 ± 2.1
COC1=CCC1(Cl)CO → C=[O+][C-]1CCC1(Cl)CO: 67.8 ± 0.6, 46.8 ± 0.7
NSC=C=C1CON=C1Cl → [NH-]/[S+]=C\C=C1\CON=C1Cl: 36.2 ± 0.7, 0.0 ± 0.7
CC1=C(Cl)N(C)CC1C → [CH2-][N+]1=C(Cl)[C@@H](C)[C@@H](C)C1: 75.1 ± 0.6, 27.2 ± 0.6
C=C(NC)C(=O)NC=N → C/[NH+]=C(C)\C([O-])=N\C=N: 44.2 ± 0.6, 24.1 ± 0.6
C#CNCCl → C=[C-]/[NH+]=C/Cl: 61.8 ± 0.3, 31.9 ± 0.3
C=C(O)C(C)(F)[SiH3] → CC(=[OH+])C(C)(F)[SiH2-]: 51.5 ± 0.5, 28.0 ± 0.6
CC#CC=C=NO → CC#CCC#[N+][O-]: 61.1 ± 0.5, -5.2 ± 0.5
O/N=c1\ccnns1 → [O-]/N=C1\CC=NN=[S+]1: 56.2 ± 0.7, 29.1 ± 0.6
CC(/C=[NH+]/C(C)(C)S)[SiH-]Cl → CC(/C=N/C(C)(C)S)[SiH2]Cl: 19.7 ± 0.7, -26.4 ± 0.7